Substituent effects on [R]C=CC#N with water (addition), computed (gas phase, electronic energies; relative to separate molecules; closed-shell steps only; lowest routes found; machine-learned potential)

R = difluoromethyl: N#C/C=C\C(F)F.O → N#CC(O)CC(F)F

| R | barrier (eV) | reaction energy (eV) |
|---|---|---|
| methylsulfinyl | 2.65 ± 0.03 | -0.67 ± 0.03 |
| ethynyl | 2.67 ± 0.02 | -0.36 ± 0.02 |
| H | 2.65 ± 0.02 | -0.50 ± 0.02 |
| difluoromethyl | 2.59 ± 0.02 | -0.56 ± 0.02 |
| ethyl | 2.83 ± 0.02 | -0.34 ± 0.02 |
| phenyl | 2.88 ± 0.03 | -0.34 ± 0.03 |
| methoxymethyl | 2.71 ± 0.02 | -0.48 ± 0.02 |
| phenoxy | 3.15 ± 0.04 | -0.29 ± 0.04 |
| chloromethyl | 2.70 ± 0.02 | -0.47 ± 0.02 |